Hydrogen shift, calculated reaction energy and barrier (electronic energies, gas phase; closed-shell steps only; from a machine-learned potential)

reaction energy, barrier in kJ/mol
CS(=O)c1ccc(C#N)[nH]1 | CS(=O)C1=NC(=C=N)C=C1 | 141 ± 3 | 359 ± 3
COC(=O)c1ccc[nH]1 | CO/C(O)=C1\C=CC=N1 | 114 ± 3 | 134 ± 3
N#CN1NSC2=C1OC2 | N#C[N+]1=NSC2CO[C-]21 | 32 ± 9 | 216 ± 3
COCc1ccc(C#N)[nH]1 | COCC1=NC(=C=N)C=C1 | 143 ± 3 | 360 ± 3
C[C@@H]1N[SiH2]CC[C@H]1Cl | CC1[NH2+][SiH2]CC[C-]1Cl | 291 ± 2 | 303 ± 2
C=C(C)c1ccc(C(C)=O)[nH]1 | CC(=O)C1=NC(=C(C)C)C=C1 | 51 ± 3 | 232 ± 3